Computed reactions and their energies (gas phase, no zero-point energy; reactants and products apart; ±0.8 kcal/mol)

**N/C=C/c1nosso1.S=C1CC(Br)=N1**

| product | reaction energy (kcal/mol) |
|---|---|
| N=C[C@H](S[C@H]1CC(Br)=N1)c1nosso1 | -12.4 |
| N[C@H](/C=C1\NOSSO1)[C@H]1C(=S)N=C1Br | -3.7 |
| N/C(=C/c1nosso1)SC1=NC(Br)C1 | -21.3 |

**CC(=C/O)/C(/C=N/CCl)=C\F**

| product | reaction energy (kcal/mol) |
|---|---|
| C/C(C=O)=C(\C=N\CCl)CF | -2.2 |
| C[C@]1(C=O)[C@@H](F)[C@@H]1/C=N/CCl | +2.2 |
| CC(C=O)C(/C=N/CCl)=C\F | -5.4 |

**C/C=C/OC(=N/C)/C(O)=C\O**

| product | reaction energy (kcal/mol) |
|---|---|
| C/C=C/O.CN=C=C(O)C=O | +19.7 |
| CN=C=C(O)[C@H](O)[C@H](C)C=O | +4.0 |
| CN=C=C(O)[C@H](O)[C@@H](C)C=O | +4.4 |
| C/C=C/O/C(=N/C)C(=O)CO | -8.2 |

**CB1C=COC(Cl)S1**

| product | reaction energy (kcal/mol) |
|---|---|
| C[B-]1=CC(Cl)OC=[S+]1 | +33.2 |
| C[BH-]1C=COC(Cl)=[S+]1 | +34.5 |
| CB=CC=O.S=CCl | +68.0 |
| C=CB(C)SC(=O)Cl | +0.3 |
| C#COC(Cl)SBC | +61.9 |